Easiest reactions found, calculated (gas phase, electronic energies; reactants and products apart; machine-learned potential, ±0.6 kcal/mol)

product, reaction energy, barrier (kcal/mol)

Reactions of CC1N=N[SiH2]1.O/C=C1\CN1
C[C@H]1[SiH2]NN1[C@@H](O)C1=NC1	-31.4	15.4
CC(N=N)[SiH2]O/C=C1\CN1	-45.1	20.0
C[C@H]1N=N[Si@@H]1[C@H](O)[C@H]1CN1	-41.2	33.1

Reactions of CC#C[C@H](O)B[C@@H]1CN=C1[SiH3]
C=N/C([SiH3])=C/BC(O)C#CC	-7.6	30.0

Reactions of CS[C@]1(C)N[C@H]1C#CBr
C=C(NC=C=CBr)SC	-14.4	43.8
C=C1NC1C#CBr.CS	35.8	79.9
CS[C@@]1(C)[C@@H]2/C(=C\Br)N21	6.4	87.2

Reactions of CC[C@](Cl)(Br)[C@H]1BO1
CC/C(Br)=C\OBCl	-43.3	19.4
CC/C(Cl)=C/OBBr	-39.8	19.7
C/C=C(\Br)C1BO1.Cl	15.0	53.1
CC/C(Br)=C1\BO1.Cl	21.5	54.8

Reactions of CC1=C2NC12C(=O)Cl
CC(=C=C([O-])Cl)C#[NH+]	-15.3	29.4

Reactions of C=C(N)C(C)(P)OC
C/C(N)=C(/C)P.C=O	5.7	46.8
C/C(N)=C(\C)P.C=O	6.3	49.3
C=C(N)C(C)=P.CO	11.1	49.9
CO[C@]1(C)P[C@]1(C)N	-1.3	50.9
COC(C)(P)C(C)=N	-3.2	65.6
[CH-]=C([NH3+])C(C)(P)OC	66.9	73.8
C=C=N.C[OH+][C-](C)P	108.9	99.3